Easiest reactions found, calculated (electronic energies, gas phase; products apart; from a machine-learned potential, ±0.6 kcal/mol)

CCP(CN)C(=O)F

| product | barrier (kcal/mol) | reaction energy (kcal/mol) |
|---|---|---|
| CCP(F)CN.[C-]#[O+] | 36 | -7 |
| CCP1CNC1=O.F | 37 | +8 |
| C=N.CC/P=C(/O)F | 44 | +46 |